Isomers, calculated energies in eV (electronic energies, gas phase; best shapes found; from a machine-learned potential, ±0.03 eV)

CC(=O)/[O+]=C(C)\C=C/CCl < C=C1OC(CCCl)C(C)=[O+]1 < CC(=[OH+])OC(C)=C=CCCl
0.00, 0.22, 0.73